Loss of methane: 13 computed examples (electronic energies, gas phase; products apart; closed-shell steps only)

barrier, reaction energy in kcal/mol
C[C@H]1CC(=O)[C@H](C=O)C(F)=N1>>C.O=CC1=C(F)N=CCC1=O  72.8 ± 0.8  19.3 ± 0.8
C[C@H](F)[C@@](C)(N)S>>C.CC(F)C(N)=S  74.0 ± 0.5  2.2 ± 0.5
CCN(C)/N=C(\C=O)C(C)=O>>C.CC/N=N/C(=C=O)C(C)=O  78.5 ± 0.8  13.9 ± 0.8
C/C=C(/O)C(C)(C)CF>>C.C=C/C(O)=C(\C)CF  81.5 ± 2.1  15.1 ± 0.6
CN1CCCN=C1CCl>>C.ClCC1=NCCC=N1  82.7 ± 0.6  12.6 ± 0.6
CC/C(=C(/Cl)CN)N(C)N>>C.C=C(/C(Cl)=C\N)N(C)N  83.7 ± 2.1  10.4 ± 0.7
C/C=C(\SN)P(C)O>>C.C=C/C(=P/O)SN  84.1 ± 0.6  17.3 ± 0.6
COC(C=O)C(C)C>>C.CC(C)C(=O)C=O  88.0 ± 2.0  -2.4 ± 0.3
CCCC(C)(C)S>>C.CCCC(C)=S  88.5 ± 2.1  16.4 ± 0.5
C/C(O)=C/C(C)=C\Cl>>C.C/C(C=C=O)=C/Cl  93.6 ± 0.6  14.8 ± 0.6
C[BH2-][NH+]1CC1>>B[NH+]1[CH-]C1.C  96.0 ± 0.4  56.3 ± 0.3
CCCC(C)(CF)OC>>C.CCCCC(=O)CF  100.2 ± 2.1  -2.0 ± 0.6
CC1(N)CC=NCS1>>C.N=C1CC=NCS1  108.7 ± 0.6  16.3 ± 0.6